[4+2] cycloaddition, calculated (gas phase, electronic energies; relative to separate molecules; ±0.8 kcal/mol)

(barrier, reaction energy; kcal/mol)
- CC1N=C1C=O.FCC(=S)Cl → C[C@@H]1C2=CO[C@@](Cl)(CF)SN21: 24.0, -5.5
- C/C=C1/N=CS1.CCOSC#N → CCOSC1=N[C@@H]2N=C(S2)[C@H]1C: 40.9, 20.0
- C=C1OOC1=C=C=O.SC1C=NCO1 → O=C=C1C2=C(C[C@@H]3[C@@H](S)OCN13)OO2: 30.4, -9.9
- Cc1occc1F.S=C1C=C(Br)N1 → C[C@@]12O[C@@H](C=C1F)[C@H]1C(=S)N[C@]12Br: 14.3, -32.4
- C=C1OC1(O)F.S=C1CC=N1 → O[C@@]1(F)O[C@]12C[C@H]1CC(=N1)S2: 27.5, -10.1
- C=C=C=C(C)Cl.COC([SiH3])=S → CO[C@@]1([SiH3])SCC#C[C@@]1(C)Cl: 30.1, 8.8